Calculated relative energies of isomers, kJ/mol (gas phase, no zero-point energy; best shapes found)

CCCC1=NO[SiH2]C1 < CC1CC(C[SiH3])=NO1 < [SiH3]CC1=NOCCC1 < C/C=C/C(C[SiH3])=[NH+]/[O-] < CC/C=C(/C[SiH3])N=O < CCCC(C[SiH2-])=[N+]=O < CC/C=C(/C[SiH2-])[NH+]=O
0, 120 ± 2, 145 ± 2, 190 ± 2, 231 ± 2, 359 ± 9, 361 ± 9

CC(=O)[C@@H](C)O[C@H](N)C(=O)Br < CC1=C(C)O[C@](O)(Br)[C@@H](N)O1 < CC(=O)[C@H](C)O[C@](O)(Br)C=N < CC(=O)C(C)(Br)O/C(O)=C\N < C/C(O)=C(\C)OC(O)(Br)C=N < C=C=C(C)OC(N)C(O)(O)Br
0, 15 ± 3, 29 ± 3, 53 ± 3, 83 ± 3, 132 ± 3

CB1C(=O)CN1C < CN1C[B-]1(C)C#[O+] < C[BH-]1C(=O)C=[N+]1C < C=[N+]1CC(=O)[BH-]1C < C=BN(C)CC=O < CB1C(O)=CN1C
0, 86 ± 2, 105 ± 2, 110 ± 2, 122 ± 2, 131 ± 2

C/N=C1\CCN(C)C1(C)C < C/N=C1/CCN(C)C1(C)C < CN1CCC2(CN2)C1(C)C < C=NC(C)(C)C1(CC)CN1 < CCN(C)C(C)(C)C1=NC1
0, 18 ± 3, 62 ± 3, 98 ± 3, 160 ± 3